Computed barriers and reaction energies (electronic energies, gas phase; relative to the pair in contact; products in contact; closed-shell steps only; machine-learned potential)

N=C[O:1][CH3:2].[Cl-:3] → N=C[O-:1].[CH3:2][Cl:3] (substitution at carbon): broken O1–C2; formed C2–Cl3; energy change +17.9 ± 0.3 kcal/mol, activation energy 28.7 ± 0.4 kcal/mol

C=C[O-:4].O=[N+:3]([O-])[CH:1]=[NH:2] → C=C[OH:4].O=[N:3][O-].[CH:1]#[N:2] (loss of hydrogen cyanide): broken C1–N3, N2–H5; formed H5–O4; energy change -26.4 ± 0.6 kcal/mol, activation energy 0.7 ± 0.6 kcal/mol

C=C[O-:5].[O-][N+:3]([CH:1]=[NH:2])=[O:4] → C=C[OH:5].O=[N:3][OH:4].[C-:1]#[N:2] (loss of cyanide): broken C1–N3, C1–H6, N2–H7; formed O4–H7, H6–O5; energy change -29.4 ± 0.6 kcal/mol, activation energy 9.4 ± 0.6 kcal/mol

C=C[O-:2].N=[CH:1][N+](=O)[O-] → C=C[OH:2].N=[C:1]=[N+]([O-])[O-] (hydrogen transfer between molecules): broken C1–H3; formed H3–O2; energy change +8.3 ± 0.6 kcal/mol, activation energy 9.5 ± 0.6 kcal/mol

O=[N+:3]([O-])[CH:1]=[NH:2].[O-]C=[CH2:4] → O=C[CH3:4].O=[N:3][O-].[CH:1]#[N:2] (loss of hydrogen cyanide): broken C1–N3, N2–H5; formed H5–C4; energy change -27.1 ± 0.6 kcal/mol, activation energy 11.7 ± 0.6 kcal/mol

C[S-:2].N=CCC(=O)[CH3:1] → C[SH:2].N=CCC([O-])=[CH2:1] (hydrogen transfer between molecules): broken C1–H3; formed H3–S2; energy change +9.6 ± 0.6 kcal/mol, activation energy 14.2 ± 0.6 kcal/mol

C[C:2](=O)[CH2:1]C=N.C[S-:3] → C[C:2](=O)[S:3]C.[NH-]C=[CH2:1] (substitution at carbon): broken C1–C2; formed C2–S3; energy change +17.2 ± 0.6 kcal/mol, activation energy 26.2 ± 0.6 kcal/mol

CC(=O)[CH2:2][CH:1]=N.C[S-:3] → CC([O-])=[CH2:2].C[S:3][CH:1]=N (substitution at carbon): broken C1–C2; formed C1–S3; energy change +18.8 ± 0.6 kcal/mol, activation energy 31.3 ± 0.6 kcal/mol

C[S-:4].[CH:1](=[NH:2])[Cl:3] → C[SH:4].[CH:1]#[N:2].[Cl-:3] (loss of chloride): broken C1–Cl3, N2–H5; formed H5–S4; energy change -34.7 ± 0.4 kcal/mol, activation energy 2.1 ± 0.3 kcal/mol

C[S-:3].N=[CH:1][Cl:2] → C[SH:3].[Cl-:2].[NH+]#[C-:1] (loss of chloride): broken C1–Cl2, C1–H4; formed H4–S3; energy change -24.8 ± 0.4 kcal/mol, activation energy 12.8 ± 0.4 kcal/mol

C[S-:4].[CH:1](=[NH:2])[Cl:3] → C[S:4][NH:2][CH:1].[Cl-:3] (exchange): broken C1–Cl3; formed N2–S4; energy change +15.8 ± 0.4 kcal/mol, activation energy 35.6 ± 0.3 kcal/mol

N=[CH:1][N+:2](=O)[O-].[Br-:3] → N=[CH:1][Br:3].O=[N:2][O-] (substitution at carbon): broken C1–N2; formed C1–Br3; energy change +14.8 ± 0.6 kcal/mol, activation energy 23.4 ± 0.6 kcal/mol

N=C[N+:1](=O)[O-:2].[Br-:3] → N=C[N:1]=O.[O-:2][Br:3] (substitution at oxygen): broken N1–O2; formed O2–Br3; energy change +53.5 ± 0.5 kcal/mol, activation energy 55.8 ± 0.4 kcal/mol

C1=CC(=[C:1]2C=[CH:2]2)[S+]=C1.C[CH:3](C)C → C[C:3](C)(C)[CH2:2]C=[C:1]=C1C=CC=[S+]1 (two become one): broken C1–C2, H4–C3; formed C2–H4, C2–C3; energy change -24.8 ± 0.8 kcal/mol, activation energy 34.3 ± 0.9 kcal/mol

C[CH:2](C)[CH:1]=N.[Cl-] → C[C:2](C)=[C:1]=N.[Cl-].[H:3][H:4] (loss of hydrogen): broken C1–H3, C2–H4; formed H3–H4; energy change +41.0 ± 0.4 kcal/mol, activation energy 71.9 ± 0.4 kcal/mol

CS(=O)(C=N)=[O:1].C[C:2]#[O+] → CS(=O)(C=N)=[O+:1][C:2](C)=O (addition): formed O1–C2; energy change -1.6 ± 0.6 kcal/mol, activation energy 1.6 ± 0.6 kcal/mol

C=[CH:2][CH2:1]C=N.[Cl-:3] → C=[CH:2][Cl:3].[NH-]C=[CH2:1] (substitution at carbon): broken C1–C2; formed C2–Cl3; energy change +57.6 ± 0.4 kcal/mol, activation energy 71.9 ± 0.4 kcal/mol

C([CH2:3][CH:1]=[NH:2])=[CH2:4].[Cl-] → C1=[CH:3][CH2:1][NH:2][CH2:4]1.[Cl-] (exchange): broken C3–H5; formed C1–H5, N2–C4; energy change -3.6 ± 0.4 kcal/mol, activation energy 76.3 ± 0.4 kcal/mol

N=CC([CH3:1])=[O:2].O=P(O)([O-:3])[OH:4] → N=CC(=[CH2:1])[OH:2].O=P(O)([OH:3])[O-:4] (exchange): broken C1–H5, O4–H6; formed O2–H6, H5–O3; energy change -0.1 ± 0.7 kcal/mol, activation energy 17.8 ± 0.7 kcal/mol

CC(=O)NC=[NH:1].[NH4+:2] → CC(=O)/[NH+]=C\[NH2:1].[NH3:2] (hydrogen transfer between molecules): broken N2–H3; formed N1–H3; energy change +1.6 ± 0.5 kcal/mol, activation energy 2.9 ± 0.5 kcal/mol

C(NC([CH3:2])=[O:3])=[NH:1].[NH4+:4] → C(=[NH+]/C(=[CH2:2])[OH:3])/[NH2:1].[NH3:4] (exchange): broken C2–H5, N4–H6; formed N1–H6, O3–H5; energy change +21.2 ± 0.5 kcal/mol, activation energy 74.0 ± 0.6 kcal/mol